Calculated relative energies of isomers, kcal/mol (gas phase, no zero-point energy; best shapes found; from a machine-learned potential, ±0.6 kcal/mol)

| isomer | energy |
|---|---|
| S[C@@H]1C[C@@H](CCl)CN1 | 0 |
| ClCC1CCSNC1 | 2 |
| ClC1CCNSCC1 | 6 |
| C=NSCCCCCl | 18 |
| [S-][NH+]1CCC(CCl)C1 | 20 |
| C=CC(CCl)C[NH2+][S-] | 34 |

| isomer | energy |
|---|---|
| BrC[C@@H]1C[C@@]12N=CCO2 | 0 |
| BrC/C=C1\OCC2CN12 | 7 |
| O=C[C@H]1C[C@@H](CBr)[C]N1 | 12 |
| BrC[C@@H]1C[C@@H]2CO[C]N12 | 28 |
| BrCC1=C2NC(CO2)C1 | 53 |
| BrC[C@@H]1C[C@@H]2COC1=N2 | 53 |

| isomer | energy |
|---|---|
| CC(=O)/C(C)=C(\F)CCN | 0 |
| C=C(O)/C(C)=C(\F)CCN | 12 |
| C=C(O)[C@@H](C)[C@]1(F)C[C@H]1N | 23 |

| isomer | energy |
|---|---|
| C=N[C@@H]1COC(C)=C[C@H]1C | 0 |
| C=N[C@H](C=O)[C@H](C)/C=C/C | 11 |
| C=C=C[C@@H](C)[C@@H](CO)N=C | 34 |